Calculated reactions, lowest barriers found (gas phase, no zero-point energy; products apart; closed-shell steps only; ±0.03 eV)

From CC(O)(C#N)[Si](C)(C)C

| product | barrier (eV) | reaction energy (eV) | kind |
|---|---|---|---|
| C.CC1(C#N)O[Si]1(C)C | 2.81 | 0.52 | loss of methane |
| C=C(C#N)[Si](C)(C)C.O | 2.90 | 0.33 | loss of water |
| C=[Si](C)C.CC(O)=C=N | 3.33 | 3.53 |  |
| CC1([Si](C)(C)C)OC1=N | 3.62 | 1.06 |  |